Calculated start, saddle point and product (gas phase, no zero-point energy; machine-learned potential, ±2 kJ/mol)

CC(C)C(N)(O)SN → CC(C)C(N)=O.NS

Reactant (Å):
C -0.60 -1.38 -1.34
C 0.39 -1.03 -0.24
C 0.06 -1.80 1.04
C 0.52 0.48 0.01
N 0.79 1.18 -1.20
O 1.61 0.77 0.85
S -1.05 1.07 0.87
N -0.84 2.74 0.63
H -0.30 -0.97 -2.30
H -0.66 -2.46 -1.45
H -1.60 -1.01 -1.10
H 1.40 -1.31 -0.56
H 0.76 -1.57 1.84
H 0.12 -2.87 0.85
H -0.95 -1.58 1.39
H 0.04 1.05 -1.86
H 0.85 2.17 -0.98
H 1.34 0.60 1.75
H -1.64 3.14 0.17
H -0.69 3.22 1.51

Transition state (Å), 105 kJ/mol above it:
C -0.40 -1.37 -1.56
C 0.56 -1.14 -0.40
C 0.14 -1.92 0.84
C 0.76 0.32 -0.08
N 0.49 1.26 -0.94
O 1.52 0.62 0.97
S -1.20 1.28 1.66
N -0.85 2.79 0.78
H -0.04 -0.94 -2.49
H -0.52 -2.44 -1.72
H -1.38 -0.96 -1.32
H 1.57 -1.48 -0.68
H 0.82 -1.73 1.67
H 0.14 -2.98 0.62
H -0.86 -1.62 1.14
H -0.12 1.00 -1.70
H 0.25 2.18 -0.48
H 0.84 0.92 1.64
H -1.73 3.20 0.49
H -0.43 3.45 1.43

Product (Å), at -41 kJ/mol:
C 0.36 -1.37 -1.97
C 0.71 -1.34 -0.49
C 0.02 -2.48 0.27
C 0.40 -0.04 0.23
N -0.32 0.89 -0.43
O 0.78 0.13 1.39
S -0.23 3.03 2.70
N -0.94 3.41 1.16
H 0.84 -0.57 -2.52
H 0.68 -2.32 -2.40
H -0.72 -1.30 -2.12
H 1.79 -1.46 -0.37
H 0.28 -2.44 1.32
H 0.32 -3.44 -0.14
H -1.06 -2.39 0.17
H -0.59 0.75 -1.39
H -0.55 1.77 0.03
H 0.26 1.82 2.33
H -1.93 3.57 1.29
H -0.53 4.26 0.81

Changing bonds at start, saddle and product (Å; atoms numbered as listed): C4-S7 1.88, 2.79, 3.98; O6-H18 0.96, 1.01, 2.01; S7-H18 2.59, 2.07, 1.35